Calculated reactions (gas phase, no zero-point energy; ±4 kJ/mol)

**NC(C(=O)NCC=O)C(F)(F)F**
→ NC(C(=O)N/C=C\O)C(F)(F)F: activation energy 161 kJ/mol
→ N/C(=C(/O)NCC=O)C(F)(F)F: activation energy 273 kJ/mol  ([1,3] hydrogen shift)
→ F.NC(C(=O)NCC=O)=C(F)F: activation energy 315 kJ/mol  (loss of hydrogen fluoride)
→ N/C(=C(\[O-])[NH2+]CC=O)C(F)(F)F: activation energy 317 kJ/mol  ([1,3] hydrogen shift)
→ N=C(OCC=O)C(N)C(F)(F)F: activation energy 321 kJ/mol  ([1,3] shift of a group)
→ NC(F)C(F)(F)C(=O)NCC=O: activation energy 408 kJ/mol

**CCC(N)C(=O)NCC=O**
→ CC[C@@H](N)C1=NC[C@H](O)O1: activation energy 206 kJ/mol
→ CCC(N)C(=O)N/C=C/O: activation energy 296 kJ/mol  ([1,3] hydrogen shift)
→ CCCN.O=C=NCC=O: activation energy 389 kJ/mol